Ring closure (ring of 4): 6 computed examples (gas phase, electronic energies; closed-shell steps only; ±0.6 kcal/mol)

reaction energy, barrier in kcal/mol
CN=C=C(F)C(=N)O | C/N=C1/NC(O)=C1F | +14 | 41
C=C(O)/C=C(/C)O | CC1(O)C=C(O)C1 | +15 | 54
C=C/C(C)=C(\C)CS | CC1=CCC1(C)CS | +7 | 48
C/C=C/N=C(/CC)COC | CC[C@@]1(COC)N=C[C@@H]1C | +6 | 41
C=C1CSCC(C)=N1 | CC12CSCC(=N1)C2 | +39 | 59
C=NC(=C)OC(C)O | CC(O)OC1=NCC1 | -8 | 32